Easiest reactions found, calculated (gas phase, no zero-point energy; reactants and products apart; machine-learned potential)

Reactions of C[C@H]1[C@H]2NO[C@@]12F

| product | reaction energy (kcal/mol) | barrier (kcal/mol) | kind |
|---|---|---|---|
| CC(C=N)C(=O)F | -87.8 ± 0.5 | 24.3 ± 0.5 |  |
| C/C=C(F)\C=[NH+]/[O-] | -25.3 ± 0.5 | 46.8 ± 0.5 |  |


Reactions of C=C1N(CC)C1(C)C

| product | reaction energy (kcal/mol) | barrier (kcal/mol) | kind |
|---|---|---|---|
| CC/N=C1\CC1(C)C | -4.7 ± 0.6 | 37.8 ± 2.1 | [1,3] shift of a group |
| C=C(C)C(=C)NCC | -22.4 ± 0.6 | 49.6 ± 0.6 |  |
| C=C.CC1=NC1(C)C | 15.2 ± 0.6 | 53.7 ± 0.6 | loss of ethylene |
| C[CH-][N+]1=C(C)C1(C)C | 29.6 ± 0.6 | 56.2 ± 0.6 | [1,4] hydrogen shift |
| C=CC(C)(C)/N=C/C | -21.7 ± 0.6 | 62.0 ± 0.6 |  |
| C=C(C)/C(C)=N/CC | -25.4 ± 0.6 | 72.9 ± 0.6 |  |


Reactions of C=C(CS)NS/C(C)=N\CN

| product | reaction energy (kcal/mol) | barrier (kcal/mol) | kind |
|---|---|---|---|
| CC(=S)N(CN)CC(=N)CS | -18.6 ± 0.8 | 37.9 ± 0.8 | [3,3] sigmatropic shift |


Reactions of C=C=C1OC2=CC1S2

| product | reaction energy (kcal/mol) | barrier (kcal/mol) | kind |
|---|---|---|---|
| C=C=C1[C@H]2C(=O)S[C@@H]12 | -90.9 ± 2.1 | 13.6 ± 2.1 | [1,3] shift of a group |


Reactions of CSC(C)NC(N)N

| product | reaction energy (kcal/mol) | barrier (kcal/mol) | kind |
|---|---|---|---|
| C=CNC(N)N.CS | 20.9 ± 0.6 | 49.6 ± 0.6 | loss of methanethiol |
| CSC(C)/N=C/N.N | 5.2 ± 0.6 | 55.3 ± 0.6 | loss of ammonia |
| CSC(C)NC=N.N | 5.0 ± 0.6 | 55.5 ± 0.6 | loss of ammonia |
| CSC(C)N.N=CN | 8.6 ± 0.6 | 57.4 ± 0.6 |  |
| CSC(C)/N=C\N.N | 5.4 ± 0.6 | 61.8 ± 0.6 | loss of ammonia |
| C/C=N/C(N)N.CS | 17.4 ± 0.6 | 70.0 ± 0.6 | loss of methanethiol |
| CSCCNC(N)N | 2.1 ± 0.6 | 79.0 ± 0.6 |  |


Reactions of C=C=NSN=C.NC(F)N=C=O

| product | reaction energy (kcal/mol) | barrier (kcal/mol) | kind |
|---|---|---|---|
| C=NS/N=C\CC(=O)/N=C(/N)F | -30.3 ± 0.8 | 43.2 ± 0.9 | addition |
| C=C=NSNCC(=O)/N=C(/N)F | -20.6 ± 0.8 | 46.7 ± 0.8 | addition |
| C=NS/N=C(\CF)C(=O)/N=C/N | -19.6 ± 0.8 | 55.0 ± 0.8 |  |